Lowest calculated barriers found (gas phase, electronic energies; reactants and products apart; closed-shell steps only; from a machine-learned potential)

CCCOCOC(C)(C)C
1. C=C(C)C.CCCOCO; activation energy 68.2 ± 0.4 kcal/mol   reaction energy +18.4 ± 0.4 kcal/mol
2. C=CC.CC(C)(C)OCO; activation energy 74.3 ± 0.4 kcal/mol   reaction energy +15.7 ± 0.4 kcal/mol  (loss of propene)
3. CCC=O.COC(C)(C)C; activation energy 76.3 ± 0.4 kcal/mol   reaction energy +10.9 ± 0.4 kcal/mol
4. CC(C)C.CCCOC=O; activation energy 88.1 ± 2.0 kcal/mol   reaction energy -8.5 ± 0.4 kcal/mol
5. CC(C)OCOC(C)(C)C; activation energy 98.3 ± 0.4 kcal/mol   reaction energy -2.8 ± 0.4 kcal/mol

* * *

BOCN=O.NCOC(N)=O
1. NCOC(=[NH2+])O[BH2-]OCN=O; activation energy 13.2 ± 0.8 kcal/mol   reaction energy -10.7 ± 0.8 kcal/mol

* * *

C=CC(S)(C#N)N1CC1
1. C=CC([S-])(C#N)[NH+]1CC1; activation energy 31.2 ± 0.6 kcal/mol   reaction energy +16.3 ± 0.6 kcal/mol  ([1,3] hydrogen shift)
2. C#N.C=CC(=S)N1CC1; activation energy 50.4 ± 0.6 kcal/mol   reaction energy +14.7 ± 0.6 kcal/mol  (loss of hydrogen cyanide)
3. C/C=C(/S)C#N.C1=NC1; activation energy 52.4 ± 0.6 kcal/mol   reaction energy +21.1 ± 0.6 kcal/mol
4. C/C=C(\S)C#N.C1=NC1; activation energy 52.7 ± 0.6 kcal/mol   reaction energy +21.1 ± 0.6 kcal/mol
5. C[C@H]1S[C@]1(C#N)N1CC1; activation energy 55.4 ± 0.6 kcal/mol   reaction energy -7.1 ± 0.6 kcal/mol
6. C=CC1(N2CC2)SC1=N; activation energy 66.2 ± 0.6 kcal/mol   reaction energy +11.5 ± 0.6 kcal/mol

* * *

CC[C@H](C)[C@@H](O)P
1. CCC(C)C=P.O; activation energy 51.4 ± 0.5 kcal/mol   reaction energy +8.4 ± 0.5 kcal/mol  (loss of water)
2. CCC(C)C=O.P; activation energy 54.1 ± 0.5 kcal/mol   reaction energy +11.2 ± 0.5 kcal/mol
3. CC/C(C)=C\P.O; activation energy 70.8 ± 0.5 kcal/mol   reaction energy +7.9 ± 0.5 kcal/mol  (loss of water)
4. CCCC.O=CP; activation energy 89.5 ± 0.5 kcal/mol   reaction energy +14.8 ± 0.5 kcal/mol
5. CCC(C)(P)CO; activation energy 98.3 ± 0.5 kcal/mol   reaction energy -1.0 ± 0.5 kcal/mol

* * *

C#CC(O)F.C1NC2CN1C2
1. [CH-]=C(C(O)F)[NH+]1CN2CC1C2; activation energy 28.2 ± 0.8 kcal/mol   reaction energy +22.0 ± 0.8 kcal/mol  (addition)

* * *

CC=C=C(CNC)C(N)=O
1. CC=C=CCNC.N=C=O; activation energy 80.1 ± 0.7 kcal/mol   reaction energy +20.9 ± 0.7 kcal/mol  (loss of isocyanic acid)
2. CCC1=C(C(N)=O)CN1C; activation energy 97.1 ± 0.7 kcal/mol   reaction energy -5.1 ± 0.7 kcal/mol
3. C=NC.CC=C=CC(N)=O; activation energy 101.6 ± 0.7 kcal/mol   reaction energy +21.6 ± 0.7 kcal/mol

* * *

CCOC(C)(C)CN
1. C=C(C)CN.CCO; activation energy 68.9 ± 0.6 kcal/mol   reaction energy +18.6 ± 0.6 kcal/mol  (loss of ethanol)
2. C=C(C)OCC.[CH2-][NH3+]; activation energy 87.2 ± 0.6 kcal/mol   reaction energy +85.8 ± 0.6 kcal/mol
3. CCOC(C)(C)C=N.[H][H]; activation energy 106.0 ± 0.6 kcal/mol   reaction energy +30.4 ± 0.6 kcal/mol  (loss of hydrogen)
4. C.C=C(CN)OCC; activation energy 113.0 ± 0.6 kcal/mol   reaction energy +18.6 ± 0.6 kcal/mol  (loss of methane)

* * *

C=C[C@H](O)C[C@@H](C)O
1. C[C@@H]1C[C@@H](O)[C@H](C)O1; activation energy 60.4 ± 0.3 kcal/mol   reaction energy -10.9 ± 0.3 kcal/mol
2. C/C=C/O.C=C(C)O; activation energy 60.7 ± 0.3 kcal/mol   reaction energy +17.9 ± 0.3 kcal/mol
3. C=CCC(O)C=C.O; activation energy 72.6 ± 0.3 kcal/mol   reaction energy +16.8 ± 0.3 kcal/mol  (loss of water)
4. C=C/C=C/C(C)O.O; activation energy 75.3 ± 0.3 kcal/mol   reaction energy +11.0 ± 0.3 kcal/mol  (loss of water)
5. C=C=CCC(C)O.O; activation energy 83.4 ± 0.3 kcal/mol   reaction energy +24.7 ± 0.3 kcal/mol  (loss of water)
6. C=CC=O.CC(C)O; activation energy 91.7 ± 0.4 kcal/mol   reaction energy +13.5 ± 0.3 kcal/mol
7. C=C.CC(O)CC=O; activation energy 93.3 ± 0.3 kcal/mol   reaction energy +15.5 ± 0.3 kcal/mol  (loss of ethylene)
8. C[C@@H]1C[C@@H](O)C[C@H]1O; activation energy 99.5 ± 0.4 kcal/mol   reaction energy -13.4 ± 0.3 kcal/mol